Isomers by computed energy, kJ/mol (gas phase, no zero-point energy; best shapes found; ±2 kJ/mol)

COC1=C2C(=O)C2C(=O)C1  0
COC1=C=C(C=O)C(=O)C1  35
COC1=CC(=O)C2C(O)=C12  61

---

CC=C=C(O)CC[SiH3]  0
CC(O)C#CCC[SiH3]  9
CC1O/C1=C/CC[SiH3]  29

---

C[C@]1(F)PCC[C@H]1N  0
CC1=[PH](F)CCC1N  11
C/C(F)=P/CCCN  88

---

CC(C)(Cl)C1=CN=COC1  0
CC(C)(Cl)C1=COCN=C1  16
CC(CCl)C1=CN=COC1  16
CC(C)=C1C=NC(Cl)OC1  22
C=C(/C=N\C=O)C(C)(C)Cl  32
CC(C)(Cl)[C@H]1C=N[C@@H]2O[C@H]12  60
C[C@]1(Cl)C[C@]12C=NCOC2  76

---

CC1NCCPO1  0
CC(=O)NCCP  8
C/C=N/CCPO  27
C/C=N\CCPO  40
CCNCCP=O  47
C1COPCCN1  59
C=COPCCN  102
CC(O)NCC=P  135

---

O=C1NSCC1O  0
NSC1COC1=O  59
O=C1NSC1CO  67
OC[C-]1[S+]2NC12O  174
O[C@]12NS[C@H]1CO2  175

---

C=C(CC)C(CN)/N=N/N  0
C=C(CC)C(CN)NN=N  21
C/C=C1\CN(N)NC1CN  25
C=C(CC)C1CNN(N)N1  106

---

C=CCC(=O)C#N  0
N#CC(=O)C1CC1  6
C=CCN=C=C=O  195

---

C=C1CCOC1(F)F  0
C=C(CC=O)C(F)F  39
FC(F)C1=CCOC1  52
FC(F)=C1CCOC1  72
C=CC(CO)=C(F)F  96

---

N/N=C(\N)C(=S)C=O  0
N/N=C1\NC1(S)C=O  150
NN=C=[NH+]/C(S)=C\[O-]  199